Calculated reaction path (gas phase, no zero-point energy; ±0.7 kcal/mol)

C#CC(CN)/C(Br)=C\C → Br.C#CC(=C=CC)CN (loss of hydrogen bromide)

19
reactant, positions in Å
C 1.49 -0.11 -2.49
C 0.71 -0.42 -1.62
C -0.22 -0.83 -0.57
C 0.56 -1.27 0.69
N -0.38 -1.77 1.69
C -1.26 0.23 -0.26
Br -3.05 -0.41 -0.33
C -1.05 1.50 0.05
C 0.27 2.18 0.17
H 2.17 0.16 -3.26
H -0.75 -1.71 -0.94
H 1.07 -0.41 1.10
H 1.32 -1.99 0.38
H 0.11 -1.97 2.55
H -0.81 -2.62 1.38
H -1.93 2.11 0.26
H 0.31 3.04 -0.51
H 1.11 1.54 -0.08
H 0.41 2.57 1.18

19
transition state, 61.4 kcal/mol above the reactant
C 1.73 -0.46 -2.74
C 1.03 -0.54 -1.77
C 0.21 -0.69 -0.59
C 0.80 -1.55 0.55
N -0.05 -1.47 1.71
C -0.58 0.40 -0.22
Br -2.80 -1.36 -0.57
C -1.14 1.52 0.08
C -0.27 2.67 0.55
H 2.34 -0.39 -3.61
H -0.81 -1.26 -0.88
H 1.79 -1.15 0.79
H 0.95 -2.55 0.13
H 0.31 -2.05 2.45
H -0.99 -1.81 1.48
H -2.21 1.63 0.02
H -0.43 3.53 -0.10
H 0.78 2.41 0.54
H -0.56 2.94 1.56

19
product, 21.6 kcal/mol relative to the reactant
C 1.79 -0.73 -2.85
C 1.25 -0.57 -1.79
C 0.62 -0.45 -0.51
C 0.90 -1.56 0.48
N 0.26 -1.32 1.76
C -0.17 0.57 -0.22
Br -2.81 -1.92 -0.81
C -0.97 1.55 0.09
C -0.52 2.83 0.73
H 2.26 -0.85 -3.80
H -1.63 -1.14 -0.93
H 1.98 -1.61 0.64
H 0.61 -2.51 -0.00
H 0.51 -2.05 2.41
H -0.75 -1.35 1.65
H -2.03 1.44 -0.13
H -0.77 3.68 0.10
H 0.56 2.82 0.90
H -1.02 2.97 1.68

Bond lengths, start to saddle to product (Å; atoms in order): C3–H11 1.09, 1.20, 2.39; C6–Br7 1.90, 2.85, 3.68; Br7–H11 2.71, 2.01, 1.43


CC[C@]12C[C@H](C[C@@H]1F)S2 → CCC1=C[C@@H](S)C[C@@H]1F

20
reactant, positions in Å
C 2.44 -0.91 0.17
C 1.28 -0.39 1.01
C 0.16 0.18 0.20
C -0.96 1.04 0.82
C -1.33 1.48 -0.61
C -1.74 0.16 -1.25
C -0.65 -0.77 -0.69
F -1.22 -1.77 0.10
S 0.48 1.55 -1.02
H 2.86 -0.11 -0.44
H 3.23 -1.30 0.80
H 2.11 -1.70 -0.50
H 0.87 -1.19 1.62
H 1.64 0.38 1.69
H -1.73 0.49 1.36
H -0.55 1.85 1.41
H -1.92 2.36 -0.80
H -1.75 0.20 -2.34
H -2.72 -0.18 -0.90
H -0.05 -1.27 -1.45

20
transition state, 50.8 kcal/mol above the reactant
C 2.12 -1.05 0.83
C 0.75 -0.75 1.46
C -0.20 -0.14 0.49
C -0.44 1.28 0.37
C -1.23 1.51 -0.93
C -1.57 0.11 -1.46
C -0.53 -0.79 -0.81
F -0.98 -2.09 -0.64
S 0.06 2.43 -1.81
H 2.55 -0.15 0.38
H 2.81 -1.43 1.58
H 2.03 -1.81 0.05
H 0.33 -1.68 1.83
H 0.88 -0.09 2.31
H -0.83 1.82 1.23
H 0.57 1.79 0.17
H -2.11 2.13 -0.80
H -1.57 0.05 -2.54
H -2.55 -0.19 -1.09
H 0.37 -0.85 -1.43

20
product, -3.9 kcal/mol relative to the reactant
C 1.97 -1.21 1.20
C 0.55 -0.78 1.60
C -0.16 -0.08 0.49
C -0.61 1.18 0.45
C -1.21 1.54 -0.87
C -1.38 0.17 -1.56
C -0.41 -0.76 -0.84
F -0.96 -2.02 -0.66
S -0.15 2.72 -1.78
H 2.57 -0.35 0.91
H 2.46 -1.71 2.03
H 1.94 -1.91 0.37
H -0.02 -1.66 1.88
H 0.59 -0.13 2.47
H -0.50 1.90 1.25
H 1.00 2.05 -1.60
H -2.15 2.08 -0.78
H -1.23 0.22 -2.63
H -2.38 -0.21 -1.36
H 0.52 -0.92 -1.39

Changing bonds at start, saddle and product (Å; atoms numbered as listed): C3–S9 1.86, 3.46, 3.60; C4–H16 1.09, 1.15, 2.75; S9–H16 2.66, 2.15, 1.34